Easiest reactions found, calculated (gas phase, electronic energies; relative to separate molecules; machine-learned potential, ±4 kJ/mol)

Reactions of CBC.COc1ccc[nH]1

| product | reaction energy (kJ/mol) | barrier (kJ/mol) |
|---|---|---|
| CO[C@@H]1NC=C[C@H]1B(C)C | -55 | 61 |

Reactions of C#CCc1ccc[nH]1.C=COC

| product | reaction energy (kJ/mol) | barrier (kJ/mol) |
|---|---|---|
| COCCC=C=Cc1ccc[nH]1 | -116 | 148 |
| C#CCC1=CC(CCOC)C=N1 | -14 | 248 |